Calculated reactions, lowest barriers found (gas phase, electronic energies; reactants and products apart; closed-shell steps only)

{"reactant": "C[C@H]1CC[C@](F)(C=O)C1", "reactions_kcal_mol": [{"product": "CC1C=C(C=O)CC1.F", "barrier": 57.3, "reaction_energy": 9.5, "error": 0.6, "type": "loss of hydrogen fluoride"}, {"product": "CC1CC=C(C=O)C1.F", "barrier": 59.3, "reaction_energy": 9.4, "error": 0.6, "type": "loss of hydrogen fluoride"}, {"product": "C=CC(C)C/C(F)=C\\O", "barrier": 70.3, "reaction_energy": 29.9, "error": 0.6}, {"product": "C=C(C)CC/C(F)=C\\O", "barrier": 70.8, "reaction_energy": 28.1, "error": 0.7}, {"product": "CC1CCC(=C=O)C1.F", "barrier": 75.1, "reaction_energy": 15.6, "error": 0.6, "type": "loss of hydrogen fluoride"}, {"product": "CCC(C)CC(F)=C=O", "barrier": 81.0, "reaction_energy": 32.3, "error": 0.6}]}

{"reactant": "FNOC1CC1=S", "reactions_kcal_mol": [{"product": "O=NF.SC1=CC1", "barrier": 32.3, "reaction_energy": 0.4, "error": 0.5}, {"product": "FC1CC1=S.N=O", "barrier": 73.4, "reaction_energy": -8.1, "error": 0.5}]}

{"reactant": "CCC(C)N(CC)CC", "reactions_kcal_mol": [{"product": "C=C.CCNC(C)CC", "barrier": 72.2, "reaction_energy": 19.3, "error": 0.6, "type": "loss of ethylene"}]}

{"reactant": "CC(O)=C(N)N.CCC(=O)C#N", "reactions_kcal_mol": [{"product": "CCC(=O)C(=N)C(C)(O)C(=N)N", "barrier": 12.3, "reaction_energy": -26.4, "error": 0.9, "type": "addition"}, {"product": "CC[C@](O)(C#N)[C@@](C)(O)C(=N)N", "barrier": 43.5, "reaction_energy": -31.5, "error": 0.8}]}

{"reactant": "C=NC[C@](C)(CC)[C@@H](O)OC", "reactions_kcal_mol": [{"product": "C=C(CC)C(O)OC.C=NC", "barrier": 62.3, "reaction_energy": 27.4, "error": 0.8}, {"product": "C=NCC(C)CC.COC=O", "barrier": 86.8, "reaction_energy": 3.1, "error": 0.8}, {"product": "C=NC(CC)(CC)C(O)OC", "barrier": 118.4, "reaction_energy": 2.3, "error": 0.8}]}

{"reactant": "C#CCCCl.O=C1CC(=O)S1", "reactions_kcal_mol": [{"product": "O=C1CC(O)(C=C=CCCl)S1", "barrier": 36.2, "reaction_energy": -8.9, "error": 0.8, "type": "addition"}, {"product": "C=C(CCCl)OC1=CC(=O)S1", "barrier": 40.8, "reaction_energy": -9.4, "error": 0.8, "type": "addition"}, {"product": "O=C1CC(=O)C(CCCl)=CS1", "barrier": 42.9, "reaction_energy": -48.7, "error": 0.8}, {"product": "O=C1C=C(CCCl)OC(=S)C1", "barrier": 47.7, "reaction_energy": -35.5, "error": 2.1}, {"product": "O=C1CC(OC=C=CCCl)S1", "barrier": 52.4, "reaction_energy": 0.9, "error": 0.8, "type": "addition"}]}

{"reactant": "C=C(C)C(C)(CN)SCC", "reactions_kcal_mol": [{"product": "CC(C)=C(C)CN.CC=S", "barrier": 39.8, "reaction_energy": 22.0, "error": 0.7}, {"product": "C=C(C)C(C)SCC.C=N", "barrier": 98.6, "reaction_energy": 21.2, "error": 0.7}, {"product": "C=C(C)[C@H](N)[C@@H](C)SCC", "barrier": 124.9, "reaction_energy": 0.3, "error": 0.7}]}

{"reactant": "ClC1=NCC1Cl.FC(=S)OCCl", "reactions_kcal_mol": [{"product": "F[C@]([S-])(OCCl)[N+]1=C(Cl)[C@@H](Cl)C1", "barrier": 14.9, "reaction_energy": 8.9, "error": 0.8, "type": "addition"}, {"product": "FC(OCCl)SN1CC(Cl)=C1Cl", "barrier": 51.9, "reaction_energy": 8.9, "error": 0.8, "type": "addition"}, {"product": "F[C@](S)(OCCl)[C@]1(Cl)CN=C1Cl", "barrier": 75.0, "reaction_energy": -12.0, "error": 0.9, "type": "addition"}]}

{"reactant": "C#COC(O)O.C=C(C=N)CO", "reactions_kcal_mol": [{"product": "OCC1=CNC=C(OC(O)O)C1", "barrier": 30.3, "reaction_energy": -61.5, "error": 0.8, "type": "[4+2] cycloaddition"}, {"product": "C#CO[C@H](O)O[C@](C)(C=N)CO", "barrier": 53.0, "reaction_energy": -10.2, "error": 0.9, "type": "addition"}]}

{"reactant": "CN1CCC[C@H]2CC(=O)[C@]21C", "reactions_kcal_mol": [{"product": "C=C=O.CC1=CCCCN1C", "barrier": 52.2, "reaction_energy": 19.7, "error": 0.8, "type": "retro-[2+2] cycloaddition"}, {"product": "CC(=O)C1(C)C=CCCN1C", "barrier": 70.6, "reaction_energy": -4.1, "error": 2.1}, {"product": "C=NCCCC1CC(O)=C1C", "barrier": 74.2, "reaction_energy": 24.7, "error": 0.8}]}

{"reactant": "C/C=C(\\OC)O[SiH3]", "reactions_kcal_mol": [{"product": "COC(=O)C(C)[SiH3]", "barrier": 27.6, "reaction_energy": -6.4, "error": 0.5, "type": "[1,3] shift of a group"}, {"product": "CC=C=O.CO[SiH3]", "barrier": 33.0, "reaction_energy": 13.7, "error": 0.5}, {"product": "CC(C)C(=O)O[SiH3]", "barrier": 50.9, "reaction_energy": -38.6, "error": 2.1, "type": "[1,3] shift of a group"}, {"product": "CC#COC.O[SiH3]", "barrier": 79.5, "reaction_energy": 40.0, "error": 0.5}]}

{"reactant": "C=C(N)OC(N)C#CS", "reactions_kcal_mol": [{"product": "NC=C=C(S)CC(N)=O", "barrier": 20.5, "reaction_energy": -35.0, "error": 0.6, "type": "[3,3] sigmatropic shift"}, {"product": "CC(N)=O.N=CC#CS", "barrier": 23.5, "reaction_energy": -12.1, "error": 0.6}, {"product": "N/C=C(\\[C]S)CC(N)=O", "barrier": 23.7, "reaction_energy": -19.8, "error": 0.6, "type": "[2,3] sigmatropic shift"}, {"product": "C=C(N)O.NC=C=C=S", "barrier": 44.1, "reaction_energy": -0.8, "error": 0.7}, {"product": "C=C(N)O.N=CC#CS", "barrier": 47.5, "reaction_energy": 11.6, "error": 0.7}]}